[R]CS(=O)(=O)Cl with ethanol: computed barriers against R (electronic energies, gas phase; relative to separate molecules; lowest routes found; ±3 kJ/mol)

R = vinyl: C=CCS(=O)(=O)Cl.CCO → C=CCS(=O)(O)=[O+]CC.[Cl-]

barrier, kJ/mol
CCO.O=S(=O)(Cl)CBr → CC[O+]=S(=O)(O)CBr.[Cl-]: 214
CCO.O=CCS(=O)(=O)Cl → CC[O+]=S(=O)(O)CC=O.[Cl-]: 200
CCO.O=S(=O)(Cl)CCCl → CC[O+]=S(=O)(O)CCCl.[Cl-]: 224
CCO.O=S(=O)(Cl)CCO → CC[O+]=S(=O)(O)CCO.[Cl-]: 207
CCO.O=S(=O)(Cl)Cc1ccncc1 → CC[O+]=S(=O)(O)Cc1ccncc1.[Cl-]: 213
C=CCS(=O)(=O)Cl.CCO → C=CCS(=O)(O)=[O+]CC.[Cl-]: 225